[1,6] hydrogen shift, calculated (electronic energies, gas phase; closed-shell steps only; machine-learned potential)

reaction energy in kcal/mol
CS/C=C\C=N → C=[S+][CH-]/C=C\N: +28.7 ± 0.4
C=C(C)/C=C/C=N\SC → C=S=N/C=C/CC(=C)C: +30.6 ± 0.6
CC1=CCN=C=C1F → CC1=C(F)[C]N=CC1: +1.7 ± 0.6
BN(/N=C/C=C\O)SC → B=[N+]([N-]/C=C/CO)SC: +77.0 ± 2.1